[1,4] hydrogen shift: 10 computed examples (gas phase, no zero-point energy; closed-shell steps only; from a machine-learned potential)

reaction energy in kJ/mol
CCC(O)C1=CC=C=N1>>CCC([O-])C1=[N+]=C=CC1  122 ± 9
CCN/C(=C\OC)C(=O)O>>CC/[NH+]=C(/COC)C(=O)[O-]  52 ± 3
NC1=C(C[SiH3])C(=C=O)CCO1>>[NH2+]=C1OCCC(=C\[O-])/C1=C\[SiH3]  77 ± 3
CN(C)C1=C=NNC1=S>>C=[N+](C)c1cn[nH]c1[S-]  -216 ± 9
CCC#CN(C)NC>>CC/C=[C-]/[N+](C)=N\C  42 ± 3
CCN1CN/C1=C/Cl>>CCN1C=[NH+][C-]1CCl  107 ± 2
CN1C=CN=C([SiH2]F)C1>>C=[N+]1[CH-]C=NC([SiH2]F)C1  86 ± 3
CS/C([O-])=C/F>>[CH2-]SC(=O)CF  73 ± 2
C=C(/C=C(\C)NC)C(C)=O>>C=C([O-])/C(C)=C/C(C)=[NH+]\C  153 ± 9
C=C1C[SiH](C)PN1O>>CC1=[N+](O)[P-][SiH](C)C1  7 ± 2